Easiest reactions found, calculated (gas phase, electronic energies; products apart; machine-learned potential, ±0.6 kcal/mol)

From C/N=C(C)\C(N)=C/N

| product | barrier (kcal/mol) | reaction energy (kcal/mol) | kind |
|---|---|---|---|
| C=N/C(C)=C(/N)CN | 39 | -1 | [1,5] hydrogen shift |
| C/N=C(C)\C([NH3+])=[C-]/N | 64 | 58 | [1,3] hydrogen shift |
| C/N=C(/C)C(=N)CN | 67 | 0 | [1,3] hydrogen shift |
| C.CN=C=C(N)C=N | 79 | 29 | loss of methane |